[2+2] cycloaddition, calculated barrier (gas phase, no zero-point energy; relative to separate molecules; closed-shell steps only)

barrier in kcal/mol
C=CCC(C)F.CNN1C=CC1 → CN[N+]12C[CH-]C1C(CC(C)F)C2: 53.3 ± 0.9
NC(N)=C=O.NSC=C=S → NS/C=C1\SC(N)(N)C1=O: 4.9 ± 0.7
NC(N)=C=O.NSC=C=S → NSC1C(=O)C(N)(N)C1=S: 5.7 ± 0.7
N=C1CC=CN1.O=C=C1OCO1 → N=C1C[C@@H]2C(=O)C3(OCO3)[C@@H]2N1: -2.4 ± 0.9
CC1=CCO1.N=C=CCCO → C[C@@]12OC[C@@H]1[C@@H](CCO)C2=N: 34.6 ± 0.8
C#C/C=C(\C)F.C=NNCCF → C#C[C@@H]1N(NCCF)C[C@@]1(C)F: 34.6 ± 2.2